Lowest calculated barriers found (electronic energies, gas phase; reactants and products apart; ±0.03 eV)

reaction, barrier, reaction energy (eV)
CC1N=C(N)NCCN1 -> CC1N=C(N)[N-]CC[NH2+]1 | 1.64 | 1.52
CC1N=C(N)NCCN1 -> CC1NCCNC(=N)N1 | 1.84 | -0.07
CC1N=C(N)NCCN1 -> CC1N=C([NH3+])[N-]CCN1 | 2.12 | 1.56
CC1N=C(N)NCCN1 -> CC1N=C([NH-])[NH2+]CCN1 | 2.20 | 1.59
CC1N=C(N)NCCN1 -> C.NC1=NCCNC=N1 | 3.20 | 0.33
CC1N=C(N)NCCN1 -> C/C=N\CCNC(=N)N | 3.24 | 0.35
CC1N=C(N)NCCN1 -> C=C/N=C(/N)NCCN | 3.35 | 0.66
CC1N=C(N)NCCN1 -> CCN/C(C)=N/C(=N)N | 3.87 | -0.28
CC1N=C(N)NCCN1 -> C=NC(C)/N=C(/N)NC | 4.74 | 0.81
OCC1=NOC1.S/C=C1/NP1 -> OC[C@]1([C@@H](S)C2=PN2)CON1 | 1.36 | -0.27